Calculated barriers for different R in [R]C1CO1 with nitrone (addition) (gas phase, electronic energies; relative to separate molecules; lowest routes found; ±3 kJ/mol)

R = fluoromethyl: C=[N+](C)[O-].FCC1CO1 → CN(O)C[C@H]1O[C@@H]1CF

| R | barrier (kJ/mol) | reaction energy (kJ/mol) |
|---|---|---|
| isopropyl | 175 | -97 |
| fluoromethyl | 178 | -100 |
| cyanomethyl | 181 | -105 |
| cyclobutyl | 180 | -100 |
| hydroxymethyl | 188 | -103 |